Loss of methanol, calculated (gas phase, no zero-point energy; products apart, ions in contact; closed-shell steps only)

barrier, reaction energy in kJ/mol
CO/C(C)=N/CC(F)F | C=C=NCC(F)F.CO | 373 ± 3 | +164 ± 3
C/N=C(\COC(C)=O)OC | CN=C=COC(C)=O.CO | 338 ± 3 | +173 ± 3
COC1(OC)SCN1N | CO.CO[C]SCN=N | 393 ± 3 | +235 ± 3
CC/C(=N\C)OC | CC=C=NC.CO | 347 ± 2 | +153 ± 2
CO/C(CC(F)(F)F)=N\Cc1cccs1 | CO.FC(F)(F)C=C=NCc1cccs1 | 307 ± 4 | +134 ± 4
COC([O-])(O)C(C)=N | CC(=N)C(=O)[O-].CO | 51 ± 3 | -100 ± 2
C/N=C(/CC(C)(C)C)OC | CN=C=CC(C)(C)C.CO | 279 ± 3 | +127 ± 3
CO/C(CC#N)=N\CC(C)(C)C | CC(C)(C)CN=C=CC#N.CO | 282 ± 4 | +120 ± 4
CO/C(CS)=N/CN | CO.NCN=C=CS | 324 ± 2 | +149 ± 2
CO/C(C)=N/CSC | C=C=NCSC.CO | 350 ± 2 | +164 ± 2
C/N=C(/CCOC)OC | CN=C=CCOC.CO | 300 ± 3 | +138 ± 3